Calculated reactions, lowest barriers found (gas phase, no zero-point energy; reactants and products apart; from a machine-learned potential)

reaction, reaction energy, barrier (kJ/mol)
NCCP.OC1C=CC=N1 -> NCCP[C@@H]1C=N[C@H](O)C1 | -109 ± 3 | 159 ± 9
NCCP.OC1C=CC=N1 -> O[C@@H]1C[C@@H](NCCP)C=N1 | -76 ± 3 | 224 ± 3
ClCC1=NN1.N/C=N/OC=O -> NC(NOC=O)N1N=C1CCl | -48 ± 3 | 92 ± 3
ClCC1=NN1.N/C=N/OC=O -> NCN(OC=O)C1(CCl)N=N1 | -96 ± 3 | 114 ± 3
C=C(C)C(=O)Br.N#CN(S)C#N -> CC1=C(Br)OC(N(S)C#N)=NC1 | -78 ± 4 | 121 ± 4
C=C(C)C(=O)Br.N#CN(S)C#N -> C=C(C)C(O)(Br)SN(C#N)C#N | -36 ± 4 | 156 ± 4
NC(N)C1(F)C=NC1 -> C=N/C=C(/F)C(N)N | -17 ± 2 | 147 ± 2
NC(N)C1(F)C=NC1 -> C=N/C=C(\F)C(N)N | -3 ± 2 | 200 ± 2
NC(N)C1(F)C=NC1 -> C#N.C=C(F)C(N)N | -4 ± 2 | 219 ± 9
NC(N)C1(F)C=NC1 -> N.N=CC1(F)C=NC1 | 69 ± 2 | 240 ± 2
NC(N)C1(F)C=NC1 -> F.NC(N)=C1C=NC1 | 19 ± 2 | 287 ± 2
NC(N)C1(F)C=NC1 -> FC1C=NC1.N=CN | 61 ± 2 | 314 ± 2
NC(N)C1(F)C=NC1 -> F.NC(N)C1=CN=C1 | 201 ± 2 | 346 ± 3
S=C1OC2=C(C2)N=C1Br -> C=C1C#[N+]C(Br)=C([S-])O1 | -7 ± 9 | 52 ± 3
S=C1OC2=C(C2)N=C1Br -> O=C1C/C1=N/C(Br)=C=S | -42 ± 3 | 67 ± 3
S=C1OC2=C(C2)N=C1Br -> BrC1=C2OC3(CC3=N1)S2 | 251 ± 3 | 264 ± 3
C=C=N/C(C)=C\C(C)N -> C=C1N=C(C)[C@@H]1[C@H](C)N | -25 ± 3 | 174 ± 3
C=C=N/C(C)=C\C(C)N -> C=C=CC(C)N.CC#N | 29 ± 3 | 231 ± 3
C=C=N/C(C)=C\C(C)N -> C=C(C)/N=C(C)\C=C\N | -73 ± 3 | 355 ± 3
C=C=N/C(C)=C\C(C)N -> C=C1CC(N)CC(C)=N1 | -132 ± 3 | 358 ± 3